Calculated reactions and barriers (electronic energies, gas phase; products apart; closed-shell steps only)

CC#CC(C)[CH2:1][O:2][NH2:3] → CC#CC(C)[CH:1]=[O:2].[NH3:3] (loss of ammonia): broken C1–H4, O2–N3; formed N3–H4; reaction energy -32.5 ± 0.6 kcal/mol   barrier 73.0 ± 0.6 kcal/mol

CC(C[OH:3])C(=C=O)[C:2](C)=[CH2:1] → CC1C[O:3][C:2](C)([CH3:1])C1=C=O (rearrangement): broken O3–H4; formed C1–H4, C2–O3; reaction energy -9.6 ± 0.4 kcal/mol   barrier 55.8 ± 0.4 kcal/mol

C=C(C)C(=[C:1]=O)[CH:2](C)CO → C=C(C)/C([CH:1]=O)=[C:2](\C)CO ([1,3] hydrogen shift): broken C2–H3; formed C1–H3; reaction energy -0.2 ± 0.4 kcal/mol   barrier 64.3 ± 0.4 kcal/mol

CC(=[CH2:1])[C:2](=C=O)[CH:3](CO)[CH3:4] → CC([CH3:1])=[C:2]=C=O.OC[CH:3]=[CH2:4] (fragmentation): broken C2–C3, C4–H5; formed C1–H5; reaction energy 38.6 ± 0.4 kcal/mol   barrier 68.6 ± 0.4 kcal/mol

C=C(C)[C:1](=C=[O:2])[CH:3](CO)[CH3:4] → C=C(C)[C:1]#C[OH:2].OC[CH:3]=[CH2:4] (fragmentation): broken C1–C3, C4–H5; formed O2–H5; reaction energy 57.5 ± 0.4 kcal/mol   barrier 70.8 ± 0.4 kcal/mol

C=C(C)C(=C=O)[CH:1](C)[CH2:2][OH:3] → C=C(C)C(=C=O)[CH2:1]C.[CH2:2]=[O:3] (loss of formaldehyde): broken C1–C2, O3–H4; formed C1–H4; reaction energy 18.8 ± 0.4 kcal/mol   barrier 93.3 ± 0.4 kcal/mol

CNC(/C(N)=C(/C)[CH2:2]O)=[O:1] → CN/C(=C(N)/C(C)=[CH:2]/O)[OH:1] ([1,5] hydrogen shift): broken C2–H3; formed O1–H3; reaction energy 26.0 ± 0.7 kcal/mol   barrier 43.8 ± 0.7 kcal/mol

CNC(=O)/[C:1](N)=[C:2](/C)C[OH:3] → CNC(=O)[C@@H:1](N)[C@@:2]1(C)C[O:3]1 (rearrangement): broken O3–H4; formed C1–H4, C2–O3; reaction energy 13.4 ± 0.7 kcal/mol   barrier 73.3 ± 0.7 kcal/mol

CNC(=O)/C(N)=[C:1](/C)[CH2:2][OH:3] → CNC(=O)/C(N)=[CH:1]\C.[CH2:2]=[O:3] (loss of formaldehyde): broken C1–C2, O3–H4; formed C1–H4; reaction energy 23.6 ± 0.7 kcal/mol   barrier 76.5 ± 2.1 kcal/mol

CNC(/C([NH2:2])=[C:3](/C)CO)=[O:1] → CN/C(=C1/[NH:2][C:3]1(C)CO)[OH:1] (rearrangement): broken N2–H4; formed O1–H4, N2–C3; reaction energy 52.8 ± 0.7 kcal/mol   barrier 81.6 ± 0.7 kcal/mol

C/C(CO)=[C:3](\N)[C:2](=O)[NH:1]C → C/C(CO)=[CH:3]\N.C[N:1]=[C:2]=O (fragmentation): broken N1–H4, C2–C3; formed C3–H4; reaction energy 22.5 ± 0.7 kcal/mol   barrier 109.8 ± 0.7 kcal/mol